Calculated start, saddle point and product (electronic energies, gas phase; machine-learned potential, ±0.6 kcal/mol)

CC(O)=C=C(C)CS → C=S.CC#CC(C)O

Reactant (Å):
C 1.4 1.7 -1.5
C 1.0 1.3 -0.2
O 1.6 2.0 0.8
C 0.1 0.4 0.1
C -0.8 -0.6 0.4
C -2.3 -0.3 0.5
C -0.4 -2.0 0.6
S 1.4 -2.3 0.8
H 0.8 1.2 -2.3
H 1.1 2.8 -1.7
H 2.4 1.6 -1.7
H 1.4 1.7 1.7
H -2.8 -0.9 -0.2
H -2.5 0.7 0.4
H -2.6 -0.6 1.5
H -0.7 -2.6 -0.3
H -0.8 -2.4 1.5
H 1.8 -1.6 -0.3

Transition state (Å), 44.2 kcal/mol above it:
C 1.7 1.4 -1.5
C 1.2 0.9 -0.1
O 1.8 1.6 0.9
C -0.2 0.7 0.0
C -1.1 -0.1 0.3
C -2.6 -0.4 0.4
C -0.3 -1.9 0.6
S 1.4 -2.1 0.5
H 1.2 0.8 -2.3
H 1.4 2.5 -1.6
H 2.8 1.3 -1.5
H 1.6 1.2 1.7
H -2.9 -1.1 -0.3
H -3.1 0.6 0.2
H -2.8 -0.7 1.4
H -0.9 -2.4 -0.2
H -0.7 -2.0 1.6
H 1.5 -0.2 -0.1

Product (Å), at 25.3 kcal/mol:
C 1.5 2.0 -1.4
C 1.2 0.6 -0.6
O 2.0 0.7 0.6
C -0.2 0.4 -0.4
C -1.4 0.2 -0.2
C -2.8 0.0 0.1
C 0.2 -2.6 1.6
S 1.8 -2.4 1.8
H 0.9 2.0 -2.3
H 1.1 2.8 -0.7
H 2.5 2.1 -1.6
H 2.0 -0.2 1.0
H -3.2 -0.7 -0.5
H -3.3 1.0 -0.1
H -2.9 -0.3 1.1
H -0.3 -3.6 1.9
H -0.4 -1.9 1.1
H 1.6 -0.2 -1.3

Changing bonds at start, saddle and product (Å; atoms numbered as listed): C5–C7 1.51, 2.01, 3.69; S8–H18 1.34, 1.90, 3.85; C2–H18 3.03, 1.18, 1.09


C=C/C(C)=C1/CCSO1 → C=CC(C)C(=O)CC=S

Reactant (Å):
C -0.5 3.1 -0.1
C -0.8 1.8 -0.3
C 0.1 0.7 0.0
C 1.5 1.0 0.5
C -0.3 -0.5 -0.2
C 0.4 -1.8 0.0
C -0.6 -3.0 0.0
S -1.8 -2.4 -1.2
O -1.6 -0.8 -0.6
H -1.2 3.9 -0.3
H 0.4 3.4 0.3
H -1.8 1.6 -0.6
H 2.0 0.1 0.6
H 1.4 1.6 1.4
H 2.0 1.7 -0.2
H 1.0 -1.8 1.0
H 1.2 -1.9 -0.8
H -0.2 -3.9 -0.3
H -1.0 -3.1 1.0

Transition state (Å), 39.7 kcal/mol above it:
C -0.9 2.5 1.0
C -0.9 1.6 0.0
C 0.1 0.5 -0.1
C 1.3 0.4 0.9
C 0.2 -0.2 -1.4
C 0.4 -1.7 -1.2
C -0.4 -2.0 0.1
S -1.9 -2.8 0.0
O 0.1 0.4 -2.5
H -1.7 3.2 1.0
H -0.2 2.4 1.8
H -1.6 1.6 -0.8
H 1.8 -0.5 0.7
H 1.0 0.5 1.9
H 2.0 1.3 0.6
H 1.4 -2.0 -1.1
H -0.1 -2.2 -2.1
H 0.2 -2.3 0.9
H -0.7 -0.9 0.4

Product (Å), at -4.1 kcal/mol:
C -0.3 2.8 0.7
C -0.8 1.8 0.1
C -0.2 0.4 0.2
C 1.1 0.3 1.0
C -0.1 -0.3 -1.1
C 0.2 -1.8 -1.2
C -0.5 -2.6 -0.1
S -1.6 -3.7 -0.5
O -0.3 0.3 -2.2
H -0.7 3.8 0.5
H 0.6 2.8 1.3
H -1.7 1.8 -0.5
H 1.4 -0.7 1.1
H 1.0 0.7 2.0
H 1.9 0.9 0.5
H 1.3 -1.8 -1.0
H 0.0 -2.1 -2.2
H -0.2 -2.4 0.9
H -1.0 -0.2 0.8

Bond lengths, start to saddle to product (Å; atoms in order): C7–H19 1.09, 1.21, 2.62; S8–O9 1.68, 4.48, 4.54; C3–H19 4.10, 1.67, 1.10